Reactions found by calculation (electronic energies, gas phase; products apart; closed-shell steps only)

reactant: O=C(C(O)[CH2:3]C1=CC1)[CH:2]=[CH2:1]
product: O=C1[C@@H](O)[C@H:3](C2=CC2)[C@@H:2]1[CH3:1]
bonds: broken C3–H4; formed C1–H4, C2–C3
barrier: 233 ± 9 kJ/mol
reaction energy: 15 ± 2 kJ/mol

reactant: O=[C:2](C=[CH2:1])[CH:3](CC1=CC1)[OH:4]
product: C1=C(C[CH:3]=[O:4])C1.O=[C:2]=C[CH3:1]
bonds: broken C2–C3, O4–H5; formed C1–H5
barrier: 245 ± 2 kJ/mol
reaction energy: 88 ± 2 kJ/mol

reactant: C=CC(=O)[CH:1]([OH:2])[CH2:3]C1=CC1
product: C=CC(=O)/[CH:1]=[CH:3]/C1=CC1.[OH2:2]
bonds: broken C1–O2, C3–H4; formed O2–H4
barrier: 265 ± 2 kJ/mol
reaction energy: 37 ± 2 kJ/mol

reactant: O=C(C(CC1=CC1)[OH:3])[CH:2]=[CH2:1]
product: O=C1[C@H](CC2=CC2)[O:3][C@@H:2]1[CH3:1]
bonds: broken O3–H4; formed C1–H4, C2–O3
barrier: 305 ± 2 kJ/mol
reaction energy: 35 ± 2 kJ/mol

* * *

reactant: COC1=C(F)[NH:1][CH2:2]1
product: COC(C(F)=[NH:1])=[CH2:2]
bonds: broken N1–C2
barrier: 122 ± 2 kJ/mol
reaction energy: -128 ± 2 kJ/mol

reactant: CO[C:1]1=C(F)N[CH2:2]1
product: CO[CH:1]1C(F)=[NH+][CH-:2]1
bonds: broken C2–H3; formed C1–H3
barrier: 264 ± 2 kJ/mol
reaction energy: 142 ± 2 kJ/mol

reactant: CO[C:1]1=[C:2](F)[NH:3]C1
product: CO[C@:1]12C[N:3]1[C@H:2]2F
bonds: broken N3–H4; formed C1–N3, C2–H4
barrier: 306 ± 2 kJ/mol
reaction energy: 44 ± 2 kJ/mol

* * *

reactant: CC(C)NC(=N)C(C)/[N:1]=C/[OH:2]
product: CC(C)NC(=N)C(C)[NH:1]C=[O:2]
bonds: broken O2–H3; formed N1–H3
barrier: 164 ± 3 kJ/mol
reaction energy: -51 ± 3 kJ/mol

reactant: CC(/N=C/O)C([NH:1]C(C)C)=[NH:2]
product: CC(/N=C/O)/C(=[N:1]\C(C)C)[NH2:2]
bonds: broken N1–H3; formed N2–H3
barrier: 220 ± 3 kJ/mol
reaction energy: 11 ± 3 kJ/mol

reactant: CC(C)NC(=[NH:1])[CH:2](C)/N=C/O
product: CC(C)N/C([NH2:1])=[C:2](C)\N=C\O
bonds: broken C2–H3; formed N1–H3
barrier: 274 ± 3 kJ/mol
reaction energy: 40 ± 3 kJ/mol

reactant: CC(/N=C/O)[C:3]([NH:2][CH:1](C)C)=[NH:4]
product: CC(/N=C/O)[C:3][NH2:4].C[C:1](C)=[NH:2]
bonds: broken C1–H5, N2–C3; formed N4–H5
barrier: 382 ± 3 kJ/mol
reaction energy: 244 ± 3 kJ/mol

reactant: CC(C)[NH:1][C:2](=N)[CH:3](C)/N=C/O
product: CC(C)[N:1]=[C:2]=N.C[CH2:3]/N=C/O
bonds: broken N1–H4, C2–C3; formed C3–H4
barrier: 412 ± 3 kJ/mol
reaction energy: 107 ± 3 kJ/mol

reactant: CC(/N=C/O)C(=N)[NH:3][CH:2](C)[CH3:1]
product: CC(/N=C/O)C(=N)/[N:3]=[CH:2]/C.[CH4:1]
bonds: broken C1–C2, N3–H4; formed C1–H4
barrier: 420 ± 3 kJ/mol
reaction energy: 96 ± 3 kJ/mol